[R]C=C[N+](=O)[O-] with hydrogen bromide (addition): calculated barriers for 5 substituents R (gas phase, electronic energies; relative to separate molecules; lowest routes found; from a machine-learned potential, ±0.02 eV)

R = ethynyl: Br.C#C/C=C/[N+](=O)[O-] → C#CC(Br)/C=[N+](/[O-])O

| R | barrier relative to R = H (eV) | reaction energy (eV) |
|---|---|---|
| fluoromethyl | 0.01 | -0.33 |
| H | 0.00 | -0.35 |
| ethynyl | 0.01 | -0.10 |
| cyanomethyl | -0.01 | -0.30 |
| mercapto | -0.15 | -0.12 |
(R = H: 0.57 eV)